Computed reactions and their energies (gas phase, electronic energies; reactants and products apart; closed-shell steps only; machine-learned potential)

NN1CCN(F)C1
1. F.NN1C=NCC1; energy change -42.9 ± 0.5 kcal/mol  (loss of hydrogen fluoride)
2. F.NN1CC=NC1; energy change -34.8 ± 0.5 kcal/mol  (loss of hydrogen fluoride)
3. NN1CCNC1F; energy change -51.2 ± 0.5 kcal/mol
4. NN1CNC(F)C1; energy change -46.3 ± 0.5 kcal/mol
5. C=NC[N+]([CH2-])=N.F; energy change 1.9 ± 0.5 kcal/mol  (loss of hydrogen fluoride)

* * *

C=C=C(C)C(=S)OCN(C)C
1. C=C1C(C)=C([S-])OC[N+]1(C)C; energy change 2.3 ± 0.8 kcal/mol  (ring closure (ring of 6))
2. C=CC(=C)C(=S)OCN(C)C; energy change -11.6 ± 0.8 kcal/mol  ([1,3] hydrogen shift)
3. C=C1C/C1=C(\S)OCN(C)C; energy change 30.3 ± 0.8 kcal/mol

* * *

C=C/C=[O+]\[BH2-]C
1. CBO/C=C\C; energy change -43.9 ± 0.4 kcal/mol  ([1,5] hydrogen shift)
2. CBO/C=C/C; energy change -43.4 ± 0.4 kcal/mol  ([1,5] hydrogen shift)

* * *

C=c1c(=C=O)nc(C)n1N
1. CC1=NC(=C=O)C(C)=[N+]1[NH-]; energy change 8.8 ± 0.7 kcal/mol  ([1,4] hydrogen shift)
2. C=C1C([O-])=C=[N+]=C(C)N1N; energy change 49.4 ± 2.1 kcal/mol  ([1,2] shift of a group)
3. C=C=NC(=C=O)C(=C)NN; energy change 38.9 ± 0.7 kcal/mol

* * *

CC([SiH3])NN
1. CC=N.N[SiH3]; energy change -27.4 ± 0.4 kcal/mol
2. CC1NN[SiH2]1.[H][H]; energy change 18.9 ± 0.3 kcal/mol  (loss of hydrogen)
3. CC(=N)[SiH3].N; energy change -14.0 ± 0.4 kcal/mol  (loss of ammonia)

* * *

C=N[C@]1(F)O[C@H](O)O[C@H](O)O1
1. C=N[C@@](O)(F)O[C@@H](O)OC=O; energy change -4.0 ± 0.8 kcal/mol
2. C=NC(F)(OC=O)OC(O)O; energy change 0.9 ± 0.8 kcal/mol
3. O=COC(O)O/C(F)=N\CO; energy change 2.6 ± 0.8 kcal/mol
4. O[C@@H]1O/C(=N/CF)O[C@H](O)O1; energy change 2.7 ± 0.8 kcal/mol  ([1,3] shift of a group)

* * *

C=N[C@@]1(CC)OC=C[C@@H]1C#N
1. CCC1=NC[C@H](C=O)[C@@H]1C#N; energy change -15.4 ± 0.8 kcal/mol  ([3,3] sigmatropic shift)
2. C=N.CCc1occc1C#N; energy change 4.2 ± 0.8 kcal/mol
3. CCC1=NCC(/C=C\C#N)O1; energy change -12.4 ± 0.8 kcal/mol  ([3,3] sigmatropic shift)
4. C=N/C(=C\C)O/C=C\C=C=N; energy change 40.0 ± 0.8 kcal/mol
5. C=N/C(=C\C)C(C#N)CC=O; energy change 5.5 ± 0.8 kcal/mol
6. C=NC(CC)/C(C#N)=C\C=O; energy change 8.5 ± 0.8 kcal/mol
7. C=N/C(CC)=C(/C#N)CC=O; energy change 1.6 ± 0.8 kcal/mol

* * *

C=C(N=O)C1=COC1=C
1. C=C=C(C=O)C(=C)N=O; energy change -10.8 ± 0.7 kcal/mol  (ring opening)
2. C=C1C2=C3CON1C2O3; energy change 48.9 ± 0.7 kcal/mol

* * *

C/C(F)=C/[C@@]1(N)ON[C@H]1C
1. C/C(F)=C/C(N)=O.CC=N; energy change -47.9 ± 0.7 kcal/mol  (retro-[2+2] cycloaddition)
2. C/C(F)=C/C(=N)C(C)NO; energy change -9.0 ± 0.7 kcal/mol
3. C=CNO/C(N)=C/C(C)F; energy change 0.0 ± 0.7 kcal/mol

* * *

CC(=O)C(O)O.[SiH3]C1(Cl)CO1
1. C[C@@H](O)[C@@H](O)O[SiH2][C@@]1(Cl)CO1; energy change -44.7 ± 0.8 kcal/mol

* * *

C/C=N\N=C\C.CCC1=CN1N
1. C=CN(/N=C/C)C1(CC)CN1N; energy change -44.5 ± 0.8 kcal/mol  (addition)

* * *

C/C=C(\C)N=N.FC1=C(Cl)S1
1. C/C=C(C)/N=[NH+]\C(Cl)=C(\F)[S-]; energy change -58.6 ± 0.8 kcal/mol
2. CC1C(C)(N=N)[S+]2[C-](Cl)C12F; energy change -21.6 ± 0.8 kcal/mol  ([2+2] cycloaddition)
3. C/C=C(C)/N=[NH+]\C(F)=C(/[S-])Cl; energy change -56.0 ± 0.8 kcal/mol
4. C/C(=N\[NH-])[C@@H](C)[C@@]1(F)[S+]=C1Cl; energy change -16.9 ± 2.1 kcal/mol  (addition)